Calculated reactions, lowest barriers found (gas phase, electronic energies; products apart; closed-shell steps only; machine-learned potential)

# CN(C)CN(C=O)COC(F)(F)F
- C=O.CN(C)/C=N/COC(F)(F)F: energy change 121 ± 4 kJ/mol; Ea = 301 ± 4 kJ/mol  (loss of formaldehyde)
- C=NC.CN(C=O)COC(F)(F)F: energy change 75 ± 4 kJ/mol; Ea = 351 ± 9 kJ/mol
- CN(C)CNCOC(F)(F)F.[C-]#[O+]: energy change 55 ± 4 kJ/mol; Ea = 355 ± 4 kJ/mol  (loss of carbon monoxide)
- CN1CC(O)N(COC(F)(F)F)C1: energy change 25 ± 4 kJ/mol; Ea = 379 ± 4 kJ/mol
- C=O.CN(C)C/N=C/OC(F)(F)F: energy change 165 ± 4 kJ/mol; Ea = 418 ± 4 kJ/mol  (loss of formaldehyde)

# C=C[C@H](CC)[C@](C)(S)[C@@H](C)N
- C=CCCC.CC(=S)C(C)N: energy change 62 ± 3 kJ/mol; Ea = 300 ± 3 kJ/mol

# C=C(C)C(O)C(C)=C=O
- C[C@@]12C[C@@](C)(C1=O)[C@H]2O: energy change 41 ± 2 kJ/mol; Ea = 184 ± 2 kJ/mol
- C=C(C)C=O.CC#CO: energy change 168 ± 2 kJ/mol; Ea = 222 ± 2 kJ/mol
- CC#COC/C(C)=C\O: energy change 148 ± 2 kJ/mol; Ea = 231 ± 2 kJ/mol  ([3,3] sigmatropic shift)
- C=C(C)C=O.CC=C=O: energy change 47 ± 2 kJ/mol; Ea = 245 ± 2 kJ/mol
- C#CC.C/C(C=O)=C/O: energy change 98 ± 2 kJ/mol; Ea = 329 ± 2 kJ/mol

# O=CN(CCCl)CCCO
- O=COCCCNCCCl: energy change 32 ± 3 kJ/mol; Ea = 233 ± 3 kJ/mol
- C=CCl.O/C=N/CCCO: energy change 147 ± 3 kJ/mol; Ea = 273 ± 3 kJ/mol
- C=CCO.O/C=N/CCCl: energy change 145 ± 3 kJ/mol; Ea = 278 ± 3 kJ/mol
- C=CCN(C=O)CCCl.O: energy change 66 ± 3 kJ/mol; Ea = 316 ± 3 kJ/mol  (loss of water)
- C=CCl.O=CNCCCO: energy change 92 ± 3 kJ/mol; Ea = 377 ± 3 kJ/mol
- C=CCO.O=CNCCCl: energy change 94 ± 3 kJ/mol; Ea = 382 ± 3 kJ/mol
- C=O.CCN(C=O)CCCl: energy change 86 ± 3 kJ/mol; Ea = 409 ± 3 kJ/mol  (loss of formaldehyde)
- C=NCCCl.O=CCCO: energy change 154 ± 3 kJ/mol; Ea = 453 ± 3 kJ/mol

# CC#CS/C=N\CC
- CC=C=S.[C-]#[N+]CC: energy change 46 ± 2 kJ/mol; Ea = 178 ± 3 kJ/mol
- C=C.CC#CSC=N: energy change 98 ± 2 kJ/mol; Ea = 305 ± 2 kJ/mol  (loss of ethylene)

# C/C(=N\O)[C@H]1CN[C@H]1O
- C/C(=C/CNC=O)NO: energy change -58 ± 3 kJ/mol; Ea = 118 ± 3 kJ/mol
- C/C(=[NH+]\[O-])[C@H]1CN[C@H]1O: energy change 49 ± 3 kJ/mol; Ea = 254 ± 3 kJ/mol  ([1,2] hydrogen shift)
- C/C(=N\O)C1C=NC1.O: energy change 66 ± 3 kJ/mol; Ea = 254 ± 3 kJ/mol  (loss of water)
- C/C(=N\O)C(C=O)CN: energy change -47 ± 3 kJ/mol; Ea = 304 ± 3 kJ/mol

# OC(P)(S)CC1=NCCC1
- C=C1CCCN1.O=C(P)S: energy change 82 ± 3 kJ/mol; Ea = 117 ± 3 kJ/mol
- O.PC(=S)CC1=NCCC1: energy change 46 ± 3 kJ/mol; Ea = 147 ± 3 kJ/mol  (loss of water)
- OC(=S)CC1=NCCC1.P: energy change 31 ± 3 kJ/mol; Ea = 172 ± 3 kJ/mol
- O=C(P)CC1=NCCC1.S: energy change 44 ± 3 kJ/mol; Ea = 203 ± 3 kJ/mol  (loss of hydrogen sulfide)
- O.P=C(S)CC1=NCCC1: energy change 37 ± 3 kJ/mol; Ea = 203 ± 3 kJ/mol  (loss of water)
- O=C(S)CC1=NCCC1.P: energy change 26 ± 3 kJ/mol; Ea = 233 ± 3 kJ/mol

# CC1(C)N=CC(=S)C1(C)F
- CC(C)=NC1S/C1=C(/C)F: energy change 115 ± 3 kJ/mol; Ea = 198 ± 3 kJ/mol  ([3,3] sigmatropic shift)
- C=C1C(=S)C=NC1(C)C.F: energy change 39 ± 3 kJ/mol; Ea = 243 ± 3 kJ/mol  (loss of hydrogen fluoride)
- C[C@]1(F)[C@]2(S)C=N[C@@]1(C)C2: energy change 90 ± 3 kJ/mol; Ea = 363 ± 3 kJ/mol

# NOC(Cl)N1CCOC1
- NN1CCOC1.O=CCl: energy change -21 ± 3 kJ/mol; Ea = 259 ± 9 kJ/mol
- NOC(Cl)[NH+]1C[CH-]OC1: energy change 348 ± 3 kJ/mol; Ea = 376 ± 3 kJ/mol  (hydrogen shift)
- C=NCCOC(Cl)ON: energy change 51 ± 3 kJ/mol; Ea = 421 ± 3 kJ/mol

# C=CC1(S)COC1
- CC1SC12COC2: energy change -25 ± 2 kJ/mol; Ea = 225 ± 2 kJ/mol
- C=CC(=C)S.C=O: energy change 16 ± 2 kJ/mol; Ea = 261 ± 2 kJ/mol  (retro-[2+2] cycloaddition)
- C=CC(=S)COC: energy change -27 ± 2 kJ/mol; Ea = 297 ± 2 kJ/mol

# C=NC(=O)C(O)([SiH3])NC
- CN=C=O.CNC(=O)[SiH3]: energy change -79 ± 3 kJ/mol; Ea = 149 ± 3 kJ/mol
- C=NC(=O)C(=O)[SiH3].CN: energy change 70 ± 3 kJ/mol; Ea = 153 ± 3 kJ/mol  (loss of methylamine)
- C/N=C(\O)[SiH3].CN=C=O: energy change -19 ± 3 kJ/mol; Ea = 156 ± 3 kJ/mol
- C=N[SiH2]C(O)(C=O)NC: energy change -54 ± 3 kJ/mol; Ea = 209 ± 3 kJ/mol
- C=NC(=O)/C([SiH3])=N/C.O: energy change 38 ± 3 kJ/mol; Ea = 232 ± 3 kJ/mol  (loss of water)

# C=CNCCC(C)OC
- C=CC(C)OC.CC=N: energy change 68 ± 3 kJ/mol; Ea = 253 ± 3 kJ/mol
- C/C=N/CCC(C)OC: energy change -23 ± 3 kJ/mol; Ea = 272 ± 3 kJ/mol  ([1,3] hydrogen shift)
- COC[C@H]1NCC[C@H]1C: energy change -44 ± 3 kJ/mol; Ea = 354 ± 9 kJ/mol
- CO[C@]1(C)CCN[C@@H]1C: energy change -61 ± 3 kJ/mol; Ea = 393 ± 3 kJ/mol
- CO[C@H](C)[C@@H]1CCNC1: energy change -47 ± 3 kJ/mol; Ea = 472 ± 3 kJ/mol